Lowest calculated barriers found (gas phase, electronic energies; products apart; from a machine-learned potential, ±0.6 kcal/mol)

From C=C(CCCC)N(C)C#CC

| product | barrier (kcal/mol) | reaction energy (kcal/mol) | kind |
|---|---|---|---|
| CCCCC1=[N+](C)[C-]=C(C)C1 | 42 | 8 | ring closure (ring of 5) |
| C#CCCCC.CC=C=NC | 67 | 25 |  |

---

From CC(O)/C=C(\Cl)C=S

| product | barrier (kcal/mol) | reaction energy (kcal/mol) | kind |
|---|---|---|---|
| C[C@@H]1O[C@@H]1/C(Cl)=C\S | 51 | 13 |  |
| C[C@@H]1O[C@@H]1[C@H](Cl)C=S | 70 | 16 |  |
| CC=C=C(Cl)C=S.O | 70 | 26 | loss of water |
| C=C/C=C(\Cl)C=S.O | 75 | 9 | loss of water |
| C=C(Cl)C=S.CC=O | 88 | 16 | loss of acetaldehyde |